Calculated reactions, lowest barriers found (gas phase, no zero-point energy; relative to separate molecules; products apart, ions in contact; closed-shell steps only; machine-learned potential)

reactant: C=C=C1CCO1.C=c1nnn(C)c1=C=N
product: C=C1C(=N)c2c(nnn2C)CC12CCO2
barrier: 5.8 ± 1.1 kcal/mol
reaction energy: -102.6 ± 1.1 kcal/mol

---

reactant: C=N[C@H](N)[C@@H](F)CSNCC
product: C=N.CCNSCC(F)C=N
barrier: 60.7 ± 0.8 kcal/mol
reaction energy: +22.6 ± 0.8 kcal/mol

reactant: C=N[C@H](N)[C@@H](F)CSNCC
product: C.C=NSC[C@H](F)[C@@H](N)N=C
barrier: 113.0 ± 0.8 kcal/mol
reaction energy: +17.8 ± 0.8 kcal/mol

---

reactant: C/C=C(/O)CC(C=N)SCO
product: C/C=C(/O)CC(S)C=N.C=O
barrier: 57.0 ± 0.8 kcal/mol
reaction energy: +21.5 ± 0.8 kcal/mol

reactant: C/C=C(/O)CC(C=N)SCO
product: CCC(=O)CC(C=N)SCO
barrier: 57.7 ± 0.8 kcal/mol
reaction energy: -10.9 ± 0.8 kcal/mol

reactant: C/C=C(/O)CC(C=N)SCO
product: C[C@H]1NC[C@H](SCO)CC1=O
barrier: 58.1 ± 0.8 kcal/mol
reaction energy: -16.1 ± 0.8 kcal/mol

reactant: C/C=C(/O)CC(C=N)SCO
product: C[C@H]1NC[C@@H](SCO)CC1=O
barrier: 58.2 ± 0.8 kcal/mol
reaction energy: -18.2 ± 0.8 kcal/mol

reactant: C/C=C(/O)CC(C=N)SCO
product: C[C@H]1C(O)=C[C@@H](SCO)[C@H]1N
barrier: 73.0 ± 2.2 kcal/mol
reaction energy: -10.7 ± 0.8 kcal/mol

reactant: C/C=C(/O)CC(C=N)SCO
product: CC#CCC(C=N)SCO.O
barrier: 79.4 ± 0.8 kcal/mol
reaction energy: +26.4 ± 0.8 kcal/mol

reactant: C/C=C(/O)CC(C=N)SCO
product: CC(C=N)SCO.CC=C=O
barrier: 90.2 ± 0.8 kcal/mol
reaction energy: +18.0 ± 0.8 kcal/mol

---

reactant: CC(C)C(=O)C(=O)F
product: CC(C)C(=O)F.[C-]#[O+]
barrier: 42.4 ± 0.6 kcal/mol
reaction energy: -4.0 ± 0.6 kcal/mol

reactant: CC(C)C(=O)C(=O)F
product: CC1CC(=O)C1=O.F
barrier: 74.4 ± 0.6 kcal/mol
reaction energy: +27.7 ± 0.6 kcal/mol

reactant: CC(C)C(=O)C(=O)F
product: CC(C)=C(O)C(=O)F
barrier: 74.5 ± 0.6 kcal/mol
reaction energy: +1.1 ± 0.6 kcal/mol

reactant: CC(C)C(=O)C(=O)F
product: C=CC.O=CC(=O)F
barrier: 80.7 ± 0.6 kcal/mol
reaction energy: +32.9 ± 0.6 kcal/mol

---

reactant: CC(=O)/[NH+]=C1/CC1[N+](=O)[O-]
product: CC(=O)NC1=CC1[N+](=O)O
barrier: 17.9 ± 0.7 kcal/mol
reaction energy: +3.2 ± 0.7 kcal/mol

reactant: CC(=O)/[NH+]=C1/CC1[N+](=O)[O-]
product: CC(=[OH+])/N=C1/CC1[N+](=O)[O-]
barrier: 53.6 ± 0.7 kcal/mol
reaction energy: +3.0 ± 0.7 kcal/mol

reactant: CC(=O)/[NH+]=C1/CC1[N+](=O)[O-]
product: C=C(/C=[NH+]\C(C)=O)[N+](=O)[O-]
barrier: 60.3 ± 0.7 kcal/mol
reaction energy: -18.8 ± 0.7 kcal/mol

reactant: CC(=O)/[NH+]=C1/CC1[N+](=O)[O-]
product: C=C(O)/[NH+]=C1/CC1[N+](=O)[O-]
barrier: 77.5 ± 0.7 kcal/mol
reaction energy: +9.1 ± 0.7 kcal/mol

reactant: CC(=O)/[NH+]=C1/CC1[N+](=O)[O-]
product: CC#[O+].CC(C#N)[N+](=O)[O-]
barrier: 79.6 ± 0.7 kcal/mol
reaction energy: -17.8 ± 0.7 kcal/mol

reactant: CC(=O)/[NH+]=C1/CC1[N+](=O)[O-]
product: C/[NH+]=C1/CC1[N+](=O)[O-].[C-]#[O+]
barrier: 80.3 ± 0.7 kcal/mol
reaction energy: +1.6 ± 0.7 kcal/mol

---

reactant: CCS/C(O)=C(\C)O
product: C=C.CC(O)C(O)=S
barrier: 44.3 ± 0.6 kcal/mol
reaction energy: +16.6 ± 0.6 kcal/mol

reactant: CCS/C(O)=C(\C)O
product: CC[SH+]/C([O-])=C(\C)O
barrier: 50.5 ± 0.6 kcal/mol
reaction energy: +36.2 ± 0.6 kcal/mol

reactant: CCS/C(O)=C(\C)O
product: CC(O)=C=O.CCS
barrier: 57.6 ± 0.6 kcal/mol
reaction energy: +33.5 ± 0.6 kcal/mol

---

reactant: C[C@H](N)[C@@]1(O)[C@@H](C)[C@@]1(C)N
product: C[C@@H](N)[C@H](C)C(=O)[C@H](C)N
barrier: 72.9 ± 0.7 kcal/mol
reaction energy: -18.9 ± 0.7 kcal/mol

reactant: C[C@H](N)[C@@]1(O)[C@@H](C)[C@@]1(C)N
product: C=C[C@@]1(O)[C@@H](C)[C@@]1(C)N.N
barrier: 74.7 ± 0.7 kcal/mol
reaction energy: +16.3 ± 0.7 kcal/mol

reactant: C[C@H](N)[C@@]1(O)[C@@H](C)[C@@]1(C)N
product: C[C@H](N)[C@@]12[NH2+][C@]1(C)[C@@H]2C.[OH-]
barrier: 86.3 ± 0.7 kcal/mol
reaction energy: +80.7 ± 0.7 kcal/mol

reactant: C[C@H](N)[C@@]1(O)[C@@H](C)[C@@]1(C)N
product: CCN.C[C@@H]1C(=O)[C@]1(C)N
barrier: 111.9 ± 0.7 kcal/mol
reaction energy: +30.1 ± 0.7 kcal/mol

---

reactant: C/C=C1/CN1S.NC1NSC1=S
product: C/C=C1/CN1SC(=S)C(N)NS
barrier: 34.4 ± 0.8 kcal/mol
reaction energy: -21.9 ± 0.8 kcal/mol

reactant: C/C=C1/CN1S.NC1NSC1=S
product: C[C@H](N[C@H]1NSC1=S)[C@H]1CN1S
barrier: 62.7 ± 0.8 kcal/mol
reaction energy: -25.2 ± 0.8 kcal/mol